Lowest calculated barriers found (electronic energies, gas phase; products apart; closed-shell steps only)

Reactions of C[C@@H]1COC=C[C@H]1C#N

| product | barrier (kJ/mol) | reaction energy (kJ/mol) |
|---|---|---|
| C=CC.N#C/C=C/C=O | 233 ± 3 | 126 ± 3 |
| C=C(C)C(C#N)CC=O | 305 ± 3 | 24 ± 3 |
| C[C@@H]1COC=C[C@]12C=N2 | 323 ± 9 | 165 ± 3 |
| C=CCO/C=C\C=C=N | 334 ± 3 | 201 ± 3 |
| C=C(C)C(C#N)/C=C\O | 343 ± 3 | 54 ± 3 |
| C/C=C\O/C=C\C=C=N | 368 ± 3 | 181 ± 3 |
| C/C=C\OC/C=C/C#N | 381 ± 3 | 94 ± 3 |